Easiest computed reactions found for O=C/C=C/c1ccc(Cl)cc1, by partner (gas phase, electronic energies; relative to separate molecules; machine-learned potential, ±4 kJ/mol)

- dimethylborane → CB(C)C(C=O)Cc1ccc(Cl)cc1 (barrier 25 kJ/mol, reaction energy -118 kJ/mol)
- phosphaethene → Clc1ccc(C2C=COPC2)cc1 (barrier 50 kJ/mol, reaction energy -173 kJ/mol)
- hydroxyborane → OBOC/C=C/c1ccc(Cl)cc1 (barrier 62 kJ/mol, reaction energy -207 kJ/mol)
- acetic acid → CC(=O)OC(CC=O)c1ccc(Cl)cc1 (barrier 136 kJ/mol, reaction energy -37 kJ/mol)
- imidazole → O/C=C\C(c1ccc(Cl)cc1)c1ncc[nH]1 (barrier 157 kJ/mol, reaction energy -79 kJ/mol)
- ethanol → CCOC(CC=O)c1ccc(Cl)cc1 (barrier 183 kJ/mol, reaction energy -51 kJ/mol)
- phosphine → O=CC(P)Cc1ccc(Cl)cc1 (barrier 195 kJ/mol, reaction energy -77 kJ/mol)
- hydrogen cyanide → N=CC(C=C=O)c1ccc(Cl)cc1 (barrier 208 kJ/mol, reaction energy -11 kJ/mol)
- vinyl alcohol → C=COC(CC=O)c1ccc(Cl)cc1 (barrier 209 kJ/mol, reaction energy -37 kJ/mol)